Calculated reactions and barriers (electronic energies, gas phase; products apart; from a machine-learned potential, ±0.6 kcal/mol)

reactant: C/N=N/C(C(C)C)([NH2:1])[SH:2]
product: C/N=N/C(C(C)C)([NH3+:1])[S-:2]
bonds: broken S2–H3; formed N1–H3
barrier: 27.7 kcal/mol
reaction energy: 15.9 kcal/mol

reactant: C/N=[N:1]/C(N)(C(C)C)[SH:2]
product: C/N=[NH+:1]/C(N)(C(C)C)[S-:2]
bonds: broken S2–H3; formed N1–H3
barrier: 30.0 kcal/mol
reaction energy: 22.1 kcal/mol

reactant: CC(C)C(N)(/[N:2]=[N:1]/C)[SH:3]
product: CC(C)C1(N)[N:2]([NH:1]C)[S:3]1
bonds: broken S3–H4; formed N1–H4, N2–S3
barrier: 30.0 kcal/mol
reaction energy: 13.2 kcal/mol

reactant: CC(C)[C:2](N)(/N=[N:1]/C)[SH:3]
product: CC(C)/[C:2](N)=N\[N:1](C)[SH:3]
bonds: broken C2–S3; formed N1–S3
barrier: 51.9 kcal/mol
reaction energy: 3.3 kcal/mol

reactant: CC(C)C(N)(S)/[N:2]=N/[CH3:1]
product: CC(C)C(N)(S)[NH:2]N=[CH2:1]
bonds: broken C1–H3; formed N2–H3
barrier: 66.2 kcal/mol
reaction energy: 0.0 kcal/mol

reactant: C/N=N/[C:1](N)([SH:2])[CH:3](C)C
product: C/N=N/[C:1](N)=[S:2].C[CH2:3]C
bonds: broken C1–C3, S2–H4; formed C3–H4
barrier: 72.0 kcal/mol
reaction energy: 7.5 kcal/mol